Loss of methanethiol, calculated (gas phase, no zero-point energy; products apart; closed-shell steps only; ±2 kJ/mol)

(reaction energy; kJ/mol)
CSP(C)C#CS>>CP=C=C=S.CS  119
CSC(C)(O)CCF>>CC(=O)CCF.CS  49
C/C=C(\Cl)C(=O)SC>>C=CC(Cl)=C=O.CS  180
CC(C)[C@H](CO)[C@@](C)(O)CS>>CC(=O)C(CO)C(C)C.CS  39